[1,3] hydrogen shift, calculated (gas phase, electronic energies; closed-shell steps only)

reaction energy, barrier in kcal/mol
NC1=C=CC(C(Cl)=C=O)=NO1 → N=c1ccc(C(Cl)=C=O)no1: -38.2 ± 0.8, 25.2 ± 0.8
CCOC(N)(S)OC → CCOC([NH3+])([S-])OC: 17.0 ± 0.6, 30.9 ± 0.6
O=C/C=C\N[N+](=O)[O-] → O=C/C=C\N=[N+](/[O-])O: 12.9 ± 0.6, 43.0 ± 0.6
CS(=O)/C=C/CC#N → C[S+](O)/[C-]=C/CC#N: 37.0 ± 0.6, 49.5 ± 0.6
CP(C)(=O)/C=C/Br → C=P(C)(O)/C=C/Br: 36.9 ± 0.5, 57.8 ± 0.5
CSC(C)CN → CS[C-](C)C[NH3+]: 60.5 ± 0.4, 65.4 ± 0.4
C=CN[N+](=O)[O-] → C/C=N/[N+](=O)[O-]: -2.9 ± 0.5, 67.0 ± 0.5
C=CC(N)=O → C=C=C(N)O: 40.6 ± 0.3, 69.2 ± 0.4
CCC1=NCCCC1=O → C/C=C1\NCCCC1=O: 3.6 ± 0.6, 71.3 ± 0.6
CC(=O)N/C=C/OS(C)(=O)=O → CC(=O)/N=C/COS(C)(=O)=O: 5.5 ± 0.8, 71.5 ± 0.8
C=C(N)C(=O)C1CN1 → CC(=N)C(=O)C1CN1: 1.6 ± 0.6, 71.7 ± 0.6
CC(=O)CC(CN)CN → C/C(O)=C/C(CN)CN: 8.6 ± 0.6, 72.6 ± 0.6
NCCCC(N)=O → NCC/C=C(/N)O: 20.0 ± 0.5, 72.9 ± 0.5
C=CC(=O)SCCC → C=C=C(O)SCCC: 35.6 ± 0.6, 73.3 ± 0.6
NCC(O)C1CC1 → [NH3+]C[C-](O)C1CC1: 69.7 ± 0.5, 74.0 ± 0.5